Lowest calculated barriers found (gas phase, electronic energies; relative to separate molecules; closed-shell steps only)

reaction, barrier, reaction energy (kcal/mol)
S=C1CN1.SC/N=N/S >> SCNN(S)SC1=NC1  16.8 ± 0.6  0.6 ± 0.6
S=C1CN1.SC/N=N/S >> SCN(NS)SC1=CN1  53.3 ± 0.6  36.4 ± 0.6
C[C@H]1C[C@@]2(Cl)C[C@@H]1C2 >> C=CC(C)CC(=C)Cl  65.5 ± 2.1  9.5 ± 0.6
C=C1NC1=C.O=C=C=CCCl >> C=C1N=C1CC(C=C=O)CCl  14.9 ± 0.8  -47.2 ± 0.8
C=C1NC1=C.O=C=C=CCCl >> [CH2-]C1=C2CC(=C=O)C(CCl)[NH+]12  16.5 ± 0.8  -17.8 ± 0.8
C=C1NC1=C.O=C=C=CCCl >> C=C1NC1CC(=O)C#CCCl  23.3 ± 0.8  -35.5 ± 0.8
C=C1NC1=C.O=C=C=CCCl >> ClCC=C=C1CC2=C(CO1)N2  34.0 ± 0.8  7.5 ± 0.8